Loss of hydrogen chloride, calculated (gas phase, no zero-point energy; products apart; closed-shell steps only; machine-learned potential, ±0.6 kcal/mol)

(barrier, reaction energy; kcal/mol)
NCCN1O[C@@H](Cl)[C@@H]1O → Cl.NC/C=N/C(O)C=O: 48.7, -35.4
C[C@@H](C=O)[C@](C)(N)Cl → CC(=N)C(C)C=O.Cl: 23.7, 16.4
C[C@@H](N)[C@H](Cl)Br → C/C(N)=C\Br.Cl: 63.6, 13.7
NOP1CC(O)(Cl)CO1 → Cl.NOP1CC(O)=CO1: 47.6, 21.7
CC(C)C(N)(Cl)CO → CC(C)=C(N)CO.Cl: 80.2, 23.4
N=C(Cl)C(Cl)CF → Cl.N=C=C(Cl)CF: 55.6, 32.0